Easiest reactions found, calculated (gas phase, no zero-point energy; products apart)

O=C(O)C(O)C[N+](=O)[O-]
* C=C(O)C(=O)O.O=NO, ΔE 11 ± 1 kcal/mol   barrier 49 ± 1 kcal/mol
* O=NOCC(O)C(=O)O, ΔE 2 ± 1 kcal/mol   barrier 66 ± 1 kcal/mol
* C=CO.O=C=O.O=NO, ΔE 11 ± 1 kcal/mol   barrier 67 ± 2 kcal/mol
* O=C(O)C(O)/C=[N+](\[O-])O, ΔE 15 ± 1 kcal/mol   barrier 67 ± 1 kcal/mol
* O=C(O)C(O)/C=[N+](/[O-])O, ΔE 16 ± 1 kcal/mol   barrier 70 ± 1 kcal/mol